Computed reactions and barriers (electronic energies, gas phase; products apart; closed-shell steps only)

CN[C@H]1C[C@H:2](N=[CH2:1])[C:3]1=[S:4] → CN[C@H]1C[C:2]2=N[CH2:1][S:4][C@H:3]12 (rearrangement): broken C2–H5; formed C1–S4, C3–H5; barrier 41.1 ± 0.6 kcal/mol, ΔE -14.4 ± 0.7 kcal/mol

CN[C@H]1C[C@H:3]([N:2]=[CH2:1])C1=[S:4] → CNC1C[CH:3]=C1[SH:4].[CH:1]#[N:2] (loss of hydrogen cyanide): broken C1–H5, N2–C3; formed S4–H5; barrier 42.4 ± 0.6 kcal/mol, ΔE 7.5 ± 0.6 kcal/mol

CN[C@H:3]1C[C@H]([N:2]=[CH2:1])C1=[S:4] → CN[C:3]1=C2C(C1)[NH:2][CH2:1][S:4]2 (rearrangement): broken C3–H5; formed C1–S4, N2–H5; barrier 44.1 ± 0.7 kcal/mol, ΔE -8.1 ± 0.7 kcal/mol

CC(C)(F)C1=C[C@@H:1](C)[C@H:2]1N → CC(C)(F)C(/C=[CH:1]\C)=[CH:2]\N (ring opening): broken C1–C2; barrier 27.2 ± 0.7 kcal/mol, ΔE -10.1 ± 0.7 kcal/mol

CC=[C:1]=C1CC[CH2:2]O1 → C/C=[CH:1]\[C-]1CC[CH:2]=[O+]1 ([1,4] hydrogen shift): broken C2–H3; formed C1–H3; barrier 75.9 ± 0.4 kcal/mol, ΔE 25.2 ± 2.0 kcal/mol

C(=C1OCC[CH2:3]1)=[CH:2][CH3:1] → C(C1=[CH:3]CCO1)#[CH:2].[CH4:1] (loss of methane): broken C1–C2, C3–H4; formed C1–H4; barrier 92.8 ± 0.4 kcal/mol, ΔE 19.9 ± 0.3 kcal/mol

C(=C[CH3:1])=[C:2]1OCC[CH2:3]1 → C(C=[CH2:1])#[C:2]OCC[CH3:3] (rearrangement): broken C1–H4, C2–C3; formed C3–H4; barrier 94.3 ± 0.4 kcal/mol, ΔE 24.6 ± 0.3 kcal/mol